Computed reactions, easiest found (electronic energies, gas phase; reactants and products apart; ±0.8 kcal/mol)

reaction, barrier, reaction energy (kcal/mol)
C1SN2ON12.NO[C]C1=CC1>>C1N=NS1.NOC(=O)C1=CC1  8.0  -137.4